Isomers by computed energy, kcal/mol (gas phase, no zero-point energy; best shapes found; machine-learned potential)

CC(=O)C(=S)C/C=C\N=C=O < C/C([O-])=C1/CC(N=C=O)C=[S+]1 < CC(=O)C(=S)CC1C=NC1=O < CC(=O)C(=S)C[C@@H]1[C@@H]2C(=O)N12
0.0, 11.2 ± 0.8, 20.6 ± 0.8, 49.8 ± 0.8

---

N[C@@]1(F)C[C@H]2C[C@H]2C1=O < N[C@@]1(F)C[C@H]2[CH-][O+]=C1C2 < N[C@@]1(F)C[C@@H]2C=C1OC2
0.0, 75.2 ± 2.1, 89.1 ± 2.1

---

CC1=CCCNC1F < C[C@@]12CCCN1[C@H]2F < C=CNC(F)C(=C)C < C=C[C@@H](C)[C@H](F)N=C
0.0, 17.2 ± 0.6, 19.1 ± 0.6, 21.7 ± 0.6

---

CC(=O)C(=N)C(O)F < CC(=O)C(N)(F)C=O < CC(=O)[C@@]1(N)O[C@H]1F < CC(F)OC(N)=C=O
0.0, 1.0 ± 0.6, 15.2 ± 0.6, 26.9 ± 0.6

---

C=C(CCl)C(=O)F < O=C(F)C1(Cl)CC1 < O=C1CCC1(F)Cl < FC1(Cl)OC12CC2
0.0, 9.3 ± 0.5, 19.1 ± 0.5, 53.2 ± 0.5

---

C=C1C=CC(=O)NC1Cl < C=C/C=C\C(=O)/N=C\Cl < C=C(/C=C\C=O)C(=N)Cl < C=C1C=C=C(O)NC1Cl
0.0, 28.5 ± 0.6, 30.7 ± 0.6, 59.5 ± 0.6

---

C=C1C(C)=CC=C1C=S < CC1=C(C)C(=C=S)C=C1 < C=C1C(=C=S)CC=C1C < CC1=CCC2=C1CC2=S
0.0, 1.7 ± 0.6, 6.9 ± 0.6, 21.3 ± 0.6

---

BC(=C)C1CC=C1C < BC(=C)C1CCC1=C ≈ C=C1B[C@@]2(C)CC[C@@H]12
0.0, 0.5 ± 0.6, 0.5 ± 0.6

---

CSNC(C)=N < C=C(NN)SC < CSC1(C)NN1
0.0, 29.5 ± 0.4, 33.4 ± 0.4

---

C=C(C)[Si@@](N)(C(N)=O)[C@H](N)S < C=C(C)[Si@@](N)(C(=N)O)[C@H](N)S < C=C(C)[Si@@](N)(C(N)=O)[C@H]([NH3+])[S-]
0.0, 9.1 ± 0.8, 10.6 ± 0.8